Loss of fluoromethane: 4 computed examples (electronic energies, gas phase; products apart; closed-shell steps only; machine-learned potential, ±0.6 kcal/mol)

reaction energy in kcal/mol
COC(F)C1=CCOC1>>CF.O=CC1=CCOC1  10.4
O=CCC(S)CF>>CF.O=CCC=S  26.9
O=CCC(CF)Cc1cccs1>>CF.O=C/C=C/Cc1cccs1  23.7
CC(CF)CC=O>>C/C=C\C=O.CF  25.3